Calculated barriers (gas phase, no zero-point energy; relative to the pair in contact; ±0.02 eV)

Start: CCC=S(=O)([O-])Cl.F

| product | barrier (eV) | kind |
|---|---|---|
| CCCS(=O)(=O)F.[Cl-] | 0.61 |  |
| CCCF.O=S([O-])Cl | 0.92 |  |
| C=S(=O)([O-])Cl.CCF | 3.67 |  |